Calculated reaction energies (gas phase, no zero-point energy; reactants and products apart; closed-shell steps only)

{"reactant": "C=CC1=C=C(C)C(=C)CC1", "reactions_kcal_mol": [{"product": "C=C1CCC2=CCC2=C1C", "reaction_energy": -26.1, "error": 0.4, "type": "ring closure (ring of 4)"}, {"product": "C=CC1=CCC2(C)C(C)=C12", "reaction_energy": 14.9, "error": 0.4}, {"product": "C=CC1=C2CC2=C(C)CC1", "reaction_energy": 7.2, "error": 0.4}]}

{"reactant": "C[C@@H]1[C@@H]2C[C@@]1(S)C2=O", "reactions_kcal_mol": [{"product": "C/C=C\\CC(S)=C=O", "reaction_energy": -16.6, "error": 0.6}, {"product": "C=C(S)C(C)C=C=O", "reaction_energy": -17.8, "error": 0.6}, {"product": "CCC1CC(=S)C1=O", "reaction_energy": -19.9, "error": 0.6}, {"product": "C[C@@H]1C(=O)C(=S)[C@@H]1C", "reaction_energy": -21.2, "error": 0.6}]}

{"reactant": "CN(C)C(CN)Cc1ccc(Cl)cc1", "reactions_kcal_mol": [{"product": "CN(C)[C@@H]1CN[C@@H]2C=C(Cl)C=C[C@H]2C1", "reaction_energy": 26.5, "error": 1.0}]}

{"reactant": "C#N.C=Cc1ccncc1", "reactions_kcal_mol": [{"product": "C1=CC2=CCC=NC2C=N1", "reaction_energy": 3.0, "error": 0.7, "type": "[4+2] cycloaddition"}, {"product": "C1=CC2=CCN=CC2C=N1", "reaction_energy": 4.4, "error": 0.7, "type": "[4+2] cycloaddition"}, {"product": "C=CC1=C[C@H]2N=C[C@@H]1C=N2", "reaction_energy": 13.8, "error": 0.7, "type": "[4+2] cycloaddition"}, {"product": "N#CC/C=C1/C=CN=CC1", "reaction_energy": 1.3, "error": 0.7, "type": "addition"}, {"product": "C=C=C1C=CN=CC1C=N", "reaction_energy": 34.8, "error": 0.7, "type": "addition"}, {"product": "C=C=C1C=CN=CC1N=C", "reaction_energy": 42.5, "error": 0.7, "type": "addition"}]}

{"reactant": "C1CC2=NCCC2=N1", "reactions_kcal_mol": [{"product": "C1CN2[C@@H]3C1=NC[C@@H]32", "reaction_energy": 52.1, "error": 0.6}, {"product": "C1=NC2=C(C1)NCC2", "reaction_energy": 11.2, "error": 0.6, "type": "[1,5] hydrogen shift"}, {"product": "C1=NC2=CCN=C2C1.[H][H]", "reaction_energy": 33.5, "error": 0.6, "type": "loss of hydrogen"}, {"product": "C1=N[C@@]23CCN2[C@H]3C1", "reaction_energy": 37.1, "error": 0.6}, {"product": "[C-]#[N+]CCC1=NCC1", "reaction_energy": 37.0, "error": 0.6}, {"product": "C/C=N\\C1=C=NCC1", "reaction_energy": 74.6, "error": 2.1}]}

{"reactant": "BC(C)/C(C)=C(\\Cl)OC", "reactions_kcal_mol": [{"product": "CCB/C(C)=C(\\Cl)OC", "reaction_energy": -15.6, "error": 0.6}]}

{"reactant": "C=C1[C]N=CC1.CCSC(=N)O", "reactions_kcal_mol": [{"product": "C=C1CC=NC1/N=C(\\O)SCC", "reaction_energy": -85.0, "error": 2.2, "type": "addition"}]}

{"reactant": "CCN[C@@H](N)[C@](C)(S)C(=O)F", "reactions_kcal_mol": [{"product": "CCN[C@@H](N)[C@]1(C)S[C@@]1(O)F", "reaction_energy": 18.8, "error": 0.8}]}